Isomers by computed energy, eV (electronic energies, gas phase; best shapes found; machine-learned potential, ±0.03 eV)

| isomer | energy |
|---|---|
| C[C@@H]1CSC[C@H]1F | 0.00 |
| C[C@@H]1CS[C@]1(C)F | 0.47 |
| C=C(F)C(C)CS | 0.75 |

| isomer | energy |
|---|---|
| CC(O)/C(=C/O)C(=O)N=N | 0.00 |
| C[C@@H](O)[C@H](C=O)C(=O)N=N | 0.08 |
| CC(O)/C(C=O)=C(\[O-])N=[NH2+] | 0.47 |
| CC(O)c1con(N)c1=O | 0.49 |

| isomer | energy |
|---|---|
| NC1(CF)CS1 | 0.00 |
| C=C(N)C(F)S | 0.01 |
| N=C(CF)CS | 0.02 |
| N/C(=C/F)CS | 0.17 |
| N[C@@]1(S)C[C@@H]1F | 0.61 |
| [NH3+]/C(=C/F)[CH-]S | 2.56 |

| isomer | energy |
|---|---|
| CC1(C)O/C1=C/C(=O)Br | 0.00 |
| CC(C)=C=C(O)C(=O)Br | 0.05 |
| C/C(O)=C(\C)C(Br)=C=O | 0.06 |
| CC(C)(O)C#CC(=O)Br | 0.43 |
| C[C@@]1(O)C[C@@H]1C(Br)=C=O | 0.70 |
| CC1(C)OC1=C=C(O)Br | 1.80 |
| CC1(O)CC1=C=C(O)Br | 1.97 |